Calculated reaction energies (electronic energies, gas phase; products apart; ±0.8 kcal/mol)

**CC#C/C=N/OC(=O)CCN**
→ CC#CC#N.NCCC(=O)O: ΔE = -35.3 kcal/mol
→ CC#C/C=N/O/C(O)=C/CN: ΔE = 21.5 kcal/mol
→ CC#C/C=N/O.O=C1CCN1: ΔE = 19.3 kcal/mol
→ C=C=C=CNOC(=O)CCN: ΔE = 18.9 kcal/mol  ([1,5] hydrogen shift)
→ CC#CCN=O.NCC=C=O: ΔE = 52.9 kcal/mol